[1,3] hydrogen shift: 15 computed examples (gas phase, no zero-point energy; closed-shell steps only; ±0.6 kcal/mol)

(barrier; kcal/mol)
NC(=O)C1C=N1 | N/C(O)=C1C=N/1 | 68.5
CC(=O)C(F)CS | C=C(O)C(F)CS | 70.9
CC1(C)C(=S)NCC1Cl | CC1(C)C(S)=NCC1Cl | 40.9
C=C(O)OCN | CC(=O)OCN | 46.2
CCC(=C=C=O)NC=O | CCC(=C=C=O)/N=C/O | 47.5
CC(=O)C/C(C)=C\CF | C=C(O)C/C(C)=C\CF | 69.2
CC1CC(=O)SCS1 | CC1C=C(O)SCS1 | 66.4
CCC1=CCNNC1=O | CCC1=CCNN=C1O | 46.7
C=CN[C@@H](C)[C@H](O)Cl | C/C=N/[C@@H](C)[C@H](O)Cl | 65.0
CC(=O)C(F)CS | C/C(O)=C(\F)CS | 70.5
CN=C=C(O)COCNC | C/N=C/C(=O)COCNC | 58.2
CC1SCCNC1=S | CC1SCCN=C1S | 37.0
CCC(C)(C)/C(C)=N\C | C=C(NC)C(C)(C)CC | 63.1
CC(=O)N(N)C(C)O | C=C(O)N(N)C(C)O | 71.2
CSC1CN=C(O)O1 | CSC1CNC(=O)O1 | 42.5